Calculated reactions, lowest barriers found (gas phase, electronic energies; reactants and products apart; closed-shell steps only; from a machine-learned potential)

Start: CO[B-]1(C=O)[NH2+]O1
  COB(C=O)NO   barrier 46 ± 1 kcal/mol; reaction energy -4 ± 1 kcal/mol

* * *

Start: Cc1cc(S)co1.N=C1CP1
  CC1=CC(=S)[C@H]([C@@]2(N)CP2)O1   barrier 12 ± 1 kcal/mol; reaction energy -34 ± 1 kcal/mol
  Cc1cc(SC(=N)CP)co1   barrier 25 ± 1 kcal/mol; reaction energy -39 ± 1 kcal/mol
  CC1=CC(=S)C(PCC=N)O1   barrier 33 ± 2 kcal/mol; reaction energy -33 ± 1 kcal/mol
  CC1(P2CC2=N)C=C(S)CO1   barrier 33 ± 1 kcal/mol; reaction energy -5 ± 1 kcal/mol
  CC1(NC2=PC2)CC(S)=CO1   barrier 34 ± 1 kcal/mol; reaction energy -12 ± 1 kcal/mol
  C[C@]1([C@H]2PC2=N)C=C(S)CO1   barrier 50 ± 1 kcal/mol; reaction energy -8 ± 1 kcal/mol

* * *

Start: CC1([SiH3])C=CC(=S)O1
  CC(=O)C([SiH3])C=C=S   barrier 31 ± 1 kcal/mol; reaction energy 14 ± 1 kcal/mol
  C/C([SiH3])=C/C1SC1=O   barrier 47 ± 2 kcal/mol; reaction energy 17 ± 1 kcal/mol
  Cc1ccc(S[SiH3])o1   barrier 49 ± 1 kcal/mol; reaction energy -17 ± 1 kcal/mol
  C[C@]12OC(=S)C[C@H]1[SiH2]2   barrier 59 ± 1 kcal/mol; reaction energy 17 ± 1 kcal/mol
  C=C([SiH3])/C=C\C(=O)S   barrier 61 ± 1 kcal/mol; reaction energy 12 ± 1 kcal/mol
  C[C@]12OC(S)=C[C@H]1[SiH2]2   barrier 68 ± 2 kcal/mol; reaction energy 28 ± 1 kcal/mol
  CC1([SiH3])C=C=C(S)O1   barrier 70 ± 1 kcal/mol; reaction energy 59 ± 1 kcal/mol
  CC12CC=C(O1)S[SiH2]2   barrier 79 ± 1 kcal/mol; reaction energy 21 ± 1 kcal/mol

* * *

Start: C=C1CPSS1.CC(=N)C(=S)S
  CC(=N)C(=S)SC1(C)CPSS1   barrier 20 ± 1 kcal/mol; reaction energy -21 ± 1 kcal/mol
  CC(=N)C(=S)SPCC(C)=S=S   barrier 21 ± 1 kcal/mol; reaction energy -5 ± 1 kcal/mol
  CC(=N)C(=S)SCC1CPSS1   barrier 23 ± 1 kcal/mol; reaction energy -23 ± 1 kcal/mol

* * *

Start: OC1=N[C@H]2C=N[C@@H]1C2
  C#N.OC1=CCC=N1   barrier 36 ± 1 kcal/mol; reaction energy 11 ± 1 kcal/mol
  O=C1N[C@H]2C=N[C@@H]1C2   barrier 44 ± 1 kcal/mol; reaction energy -12 ± 1 kcal/mol
  C1=CN=CC1.N#CO   barrier 46 ± 1 kcal/mol; reaction energy 23 ± 1 kcal/mol
  O=C1[C@H]2C[C@@H]3[C@H](N2)N13   barrier 59 ± 1 kcal/mol; reaction energy 7 ± 1 kcal/mol
  O=C=NC1C=NCC1   barrier 74 ± 1 kcal/mol; reaction energy -15 ± 1 kcal/mol
  OC1=N[C@H]2[C]N[C@@H]1C2   barrier 75 ± 1 kcal/mol; reaction energy 34 ± 1 kcal/mol

* * *

Start: CCC(C)Cl.FCC#CN=S
  C[C@H]([C@@H](C#[N+][S-])CF)[C@H](C)Cl   barrier 23 ± 2 kcal/mol; reaction energy -59 ± 2 kcal/mol
  CCC(C)(Cl)/[SH]=N\C#CCF   barrier 31 ± 2 kcal/mol; reaction energy -3 ± 2 kcal/mol
  CC(Cl)CC/[SH]=N\C#CCF   barrier 40 ± 2 kcal/mol; reaction energy -6 ± 2 kcal/mol
  CCC(Cl)CSN=C=CCF   barrier 47 ± 2 kcal/mol; reaction energy -50 ± 2 kcal/mol

* * *

Start: CCC1=N[Si](C)(C)NC1
  C.CCc1c[nH][si](C)n1   barrier 78 ± 1 kcal/mol; reaction energy 43 ± 1 kcal/mol
  C.CCC1=N[Si](C)=NC1   barrier 86 ± 1 kcal/mol; reaction energy 53 ± 1 kcal/mol
  CC/C(C=N)=N/[SiH](C)C   barrier 100 ± 1 kcal/mol; reaction energy 39 ± 1 kcal/mol
  C=N[Si](C)(C)/N=C/CC   barrier 105 ± 1 kcal/mol; reaction energy 23 ± 1 kcal/mol

* * *

Start: C=C[C@H]1[C@@H]2CC[C@@H](F)[C@H]12
  F[C@@H]1CC[C@@H]2CC=C[C@H]21   barrier 53 ± 2 kcal/mol; reaction energy -11 ± 1 kcal/mol
  F[C@@H]1CC[C@H]2C=CC[C@H]12   barrier 54 ± 2 kcal/mol; reaction energy -11 ± 1 kcal/mol
  C=C[C@@H]1[C@H]2C=CC[C@@H]12.F   barrier 59 ± 1 kcal/mol; reaction energy 15 ± 1 kcal/mol
  C/C=C\C1=CCCC1F   barrier 63 ± 1 kcal/mol; reaction energy -10 ± 1 kcal/mol
  C/C=C\C1=CC(F)CC1   barrier 63 ± 2 kcal/mol; reaction energy -10 ± 1 kcal/mol
  C=C/C=C1/CCCC1F   barrier 66 ± 2 kcal/mol; reaction energy -8 ± 1 kcal/mol
  C/C=C/C1C=C(F)CC1   barrier 79 ± 1 kcal/mol; reaction energy -6 ± 1 kcal/mol